Easiest reactions found, calculated (gas phase, no zero-point energy; products apart; machine-learned potential, ±2 kJ/mol)

**SC1=CCCNN1**

| product | reaction energy (kJ/mol) | barrier (kJ/mol) |
|---|---|---|
| [S-]C1=CCCN[NH2+]1 | 71 | 146 |
| C=CC(=N)S.C=N | 42 | 175 |
| S=C1CCCNN1 | -61 | 190 |
| SC1=CCC[NH2+][N-]1 | 102 | 236 |
| N=CCCC(=N)S | -76 | 237 |
| SC1=C[CH-]CN[NH2+]1 | 179 | 249 |
| [SH2+]C1=CCCN[N-]1 | 265 | 278 |
| C=C/C=C(/S)NN | 52 | 316 |